Calculated reactions (gas phase, no zero-point energy; from a machine-learned potential, ±4 kJ/mol)

O=C(CC1CCC1)[NH2+:1][B-:2](F)(F)[F:3]>>O=C(CC1CCC1)[NH:1][B:2](F)F.[FH:3]
broken N1–H4, B2–F3; formed H4–F3
barrier 155 kJ/mol